Calculated reaction path (electronic energies, gas phase; ±0.6 kcal/mol)

C/C(N)=N/C(C)(C)CF → CC1=NC(C)(C)CN1.F (loss of hydrogen fluoride)

Start (Å)
C 1.3 -2.1 1.5
C 0.3 -1.2 0.8
N -1.0 -1.6 0.9
N 0.8 -0.2 0.2
C 0.0 0.8 -0.5
C -0.7 0.1 -1.7
C 1.0 1.8 -1.0
C -1.0 1.6 0.4
F -2.2 0.9 0.6
H 2.3 -1.8 1.3
H 1.1 -3.2 1.2
H 1.2 -2.1 2.6
H -1.7 -0.9 0.8
H -1.2 -2.3 1.6
H -1.4 -0.7 -1.4
H -1.3 0.9 -2.3
H 0.1 -0.3 -2.4
H 1.5 2.4 -0.2
H 1.8 1.3 -1.6
H 0.5 2.5 -1.7
H -1.3 2.5 -0.2
H -0.5 1.8 1.3

Saddle point (Å), 71.9 kcal/mol above the start
C 1.0 -2.4 1.2
C 0.3 -1.1 0.7
N -0.5 -0.4 1.6
N 0.6 -0.7 -0.4
C 0.1 0.7 -0.7
C -0.1 0.8 -2.2
C 1.1 1.7 -0.2
C -1.3 0.9 -0.1
F -2.7 -0.5 0.6
H 1.7 -2.8 0.5
H 0.2 -3.1 1.4
H 1.5 -2.2 2.2
H -1.6 -0.6 1.3
H -0.3 -0.5 2.6
H -0.8 0.0 -2.6
H -0.5 1.8 -2.5
H 0.9 0.6 -2.7
H 1.1 1.6 0.9
H 2.1 1.4 -0.6
H 0.8 2.7 -0.5
H -2.2 0.7 -0.7
H -1.4 1.7 0.7

Product (Å), -15.3 kcal/mol from the start
C 0.6 -2.4 1.3
C 0.3 -1.0 0.7
N -0.9 -0.4 1.1
N 1.1 -0.5 -0.1
C 0.4 0.8 -0.5
C -0.3 0.6 -1.9
C 1.4 1.9 -0.6
C -0.6 1.0 0.6
F -2.9 -1.5 -0.3
H 1.6 -2.7 1.0
H -0.2 -3.1 1.0
H 0.6 -2.3 2.4
H -2.1 -1.1 0.2
H -1.1 -0.5 2.1
H -1.0 -0.2 -1.8
H -0.7 1.5 -2.2
H 0.5 0.3 -2.6
H 1.9 2.0 0.4
H 2.2 1.7 -1.3
H 0.9 2.9 -0.8
H -1.6 1.4 0.2
H -0.3 1.6 1.4

Bond lengths, start to saddle to product (Å; atoms in order): N3–H13 1.00, 1.10, 1.71; C8–F9 1.40, 2.17, 3.42; N3–C8 3.24, 2.31, 1.47; F9–H13 1.88, 1.33, 0.95